Calculated barriers for different R in [R]CC(=O)OC(C)C (electronic energies, gas phase; products apart; closed-shell steps only; lowest routes found; ±0.02 eV)

R = acetoxy: CC(=O)OCC(=O)OC(C)C → CC(=O)OC=C=O.CC(C)O

| R | barrier relative to R = H (eV) | reaction energy (eV) |
|---|---|---|
| trifluoromethyl | 0.00 | 1.81 |
| fluoro | 0.11 | 2.32 |
| silyl | -0.18 | 1.45 |
| 2-thienyl | -0.09 | 1.72 |
| carboxymethyl | -0.02 | 1.90 |
| mercapto | -0.16 | 1.74 |
| hydroxymethyl | 0.16 | 1.90 |
| H | 0.00 | 1.78 |
| 2-oxopropyl | 0.07 | 1.87 |
| isopropyl | -0.01 | 1.82 |
| tert-butyl | 0.28 | 1.79 |
| trifluoromethoxy | 0.23 | 2.30 |
| methyl | 0.02 | 1.84 |
| 4-pyridyl | -0.10 | 1.65 |
| propynyl | -0.23 | 1.66 |
| acetyl | -0.31 | 1.47 |
| difluoromethyl | -0.03 | 1.85 |
| vinyl | -0.21 | 1.63 |
| cyano | -0.28 | 1.70 |
| hydroxy | 0.19 | 2.39 |
| 2-furyl | -0.10 | 1.68 |
| chloromethyl | -0.06 | 1.85 |
| ethyl | 0.00 | 1.83 |
| acetoxy | 0.10 | 2.13 |
| isopropenyl | -0.14 | 1.62 |
| formyl | -0.38 | 1.45 |
| cyanomethyl | 0.24 | 1.95 |
| fluoromethyl | -0.05 | 1.79 |
| aminomethyl | 0.04 | 1.87 |
| bromo | -0.05 | 1.98 |
| dimethylphosphino | 0.04 | 1.56 |
| methylthio | -0.02 | 1.74 |
(R = H: 3.35 eV)